Reactions found by calculation (electronic energies, gas phase; reactants and products apart; closed-shell steps only; machine-learned potential)

CC1[C:3]2(C)C(=O)[S:2][BH2-:1][NH+:4]12 → C[C@H]([C@@:3]1(C)C(=O)[S:2]1)[NH:4][BH2:1] (rearrangement): broken B1–S2, C3–N4; formed S2–C3; barrier 49 ± 1 kcal/mol; energy change +7 ± 1 kcal/mol

CC1[C:2]2(C)C(=O)S[BH2-:1][NH+:3]12 → C[C@@H]1[C@@H:2](C)C(=O)S[BH:1][NH:3]1 (rearrangement): broken B1–H4, C2–N3; formed C2–H4; barrier 55 ± 1 kcal/mol; energy change -41 ± 1 kcal/mol

C[C:2]12C(=O)S[BH2-:1][NH+:3]1[CH:4]2C → C/[C:2](C(=O)S[BH:1][NH2:3])=[CH:4]\C (rearrangement): broken B1–H5, C2–N3, N3–C4; formed N3–H5; barrier 66 ± 1 kcal/mol; energy change -31 ± 1 kcal/mol

CC12C(=O)S[BH2-][NH+:1]1[CH:2]2[CH3:3] → CC12C(=O)S[BH2-][N+:1]1=[CH:2]2.[CH4:3] (loss of methane): broken N1–H4, C2–C3; formed C3–H4; barrier 97 ± 1 kcal/mol; energy change +50 ± 1 kcal/mol

COCOC[CH3:1].C[S+:3](C)[CH2-:2] → COCOC[CH2:1][CH3:2].C[S:3]C (exchange): broken C1–H4, C2–S3; formed C1–C2, H4–C2; barrier 50 ± 1 kcal/mol; energy change -51 ± 1 kcal/mol

CC[Si@@H](C)O[C@:3](Cl)([O:2]C=[CH2:1])[CH3:4] → C([CH3:1])=[O:2].CC[SiH](C)O[C:3](Cl)=[CH2:4] (loss of acetaldehyde): broken O2–C3, C4–H5; formed C1–H5; barrier 54 ± 1 kcal/mol; energy change +15 ± 1 kcal/mol

CC[Si@H:3](C)O[C@@](C)(Cl)O[CH:2]=[CH2:1] → CC[Si@:3]1(C)O[C@@](C)(Cl)O[CH2:2][CH2:1]1 (rearrangement): broken Si3–H4; formed C1–Si3, C2–H4; barrier 66 ± 1 kcal/mol; energy change -28 ± 1 kcal/mol

C=C[O:1][C@@:2](Cl)(O[Si@H](C)CC)[CH3:3] → C=C[OH:1].CC[SiH](C)O[C:2](Cl)=[CH2:3] (fragmentation): broken O1–C2, C3–H4; formed O1–H4; barrier 69 ± 1 kcal/mol; energy change +24 ± 1 kcal/mol

C=CO[C@:1](Cl)([CH3:2])[O:3][Si@H](C)CC → C=CO[C:1](Cl)=[CH2:2].CC[SiH](C)[OH:3] (fragmentation): broken C1–O3, C2–H4; formed O3–H4; barrier 71 ± 1 kcal/mol; energy change +27 ± 1 kcal/mol

CC[Si@@H:2](C)O[C@](C)(Cl)OC=[CH2:1] → CC[Si@@:2]1(C)O[C@](C)(Cl)OC=[CH:1]1.[H:3][H:4] (loss of hydrogen): broken C1–H3, Si2–H4; formed C1–Si2, H3–H4; barrier 86 ± 2 kcal/mol; energy change +3 ± 1 kcal/mol

CC(CPS)=[NH:5].N[NH:1][CH:2]([OH:3])[SH:4] → CC(CPS)=[NH:5].N/[N:1]=[CH:2]/[OH:3].[SH2:4] (loss of hydrogen sulfide): broken N1–H6, C2–S4, O3–H7, N5–H8; formed O3–H6, S4–H8, H7–N5; barrier 53 ± 1 kcal/mol; energy change +7 ± 1 kcal/mol

N=[C:3](CPS)[CH3:2].OC(S)N[NH2:1] → N=[C:3](CPS)[NH:1]NC(O)S.[CH4:2] (exchange): broken N1–H4, C2–C3; formed N1–C3, H4–C2; barrier 81 ± 1 kcal/mol; energy change -9 ± 1 kcal/mol

C[C:2](=N)[CH2:3]PS.NNC(S)[OH:1] → C[C:2](=N)[O:1]C(S)NN.SP[CH3:3] (exchange): broken O1–H4, C2–C3; formed O1–C2, H4–C3; barrier 91 ± 1 kcal/mol; energy change -1 ± 1 kcal/mol

CS[C@H:1]1[C:2](=O)[O:3][C@H:4]1C → CS/[CH:1]=[CH:4]\C.O=[C:2]=[O:3] (retro-[2+2] cycloaddition): broken C1–C2, O3–C4; barrier 39 ± 1 kcal/mol; energy change -13 ± 1 kcal/mol

CS[C@H:1]1[C:2](=O)[O:3][C@H:4]1C → CS[CH:1]=[C:2]=O.C[CH:4]=[O:3] (retro-[2+2] cycloaddition): broken C1–C4, C2–O3; barrier 54 ± 1 kcal/mol; energy change +30 ± 1 kcal/mol

C[C@@H]1OC(=[O:4])[C@@H:3]1[S:2][CH3:1] → CC1OC([OH:4])=[CH:3]1.[CH2:1]=[S:2] (fragmentation): broken C1–H5, S2–C3; formed O4–H5; barrier 64 ± 1 kcal/mol; energy change +58 ± 1 kcal/mol

C#C[C@:1]1([PH2:2])[C@@H](C(=C)N)C[B:3]1C → C#C[C:1](C(C[BH:3]C)C(=C)N)=[PH:2] (rearrangement): broken C1–B3, P2–H4; formed B3–H4; barrier 20 ± 1 kcal/mol; energy change +5 ± 1 kcal/mol

CB1C[C@H:3](C(N)=[CH2:4])[C@@:2]1(P)C#[CH:1] → CB1C/[CH:3]=C(\N)[CH2:4][CH:1]=C=[C:2]1P ([3,3] sigmatropic shift): broken C2–C3; formed C1–C4; barrier 26 ± 1 kcal/mol; energy change -12 ± 1 kcal/mol

C#C[C@@:1]1([PH2:2])B(C)C[C@@H:3]1C(N)=[CH2:4] → C#C[C:1](B(C)C/[CH:3]=C(/N)[CH3:4])=[PH:2] (rearrangement): broken C1–C3, P2–H5; formed C4–H5; barrier 28 ± 1 kcal/mol; energy change -10 ± 1 kcal/mol